Computed reactions, easiest found (gas phase, no zero-point energy; products apart; closed-shell steps only)

# C=C/C(C)=C(\CC)OC

| product | barrier (kcal/mol) | reaction energy (kcal/mol) |
|---|---|---|
| C/C=C(C)\C(=C/C)OC | 39.2 ± 0.4 | -2.7 ± 0.4 |
| C=CC(C)(C)C(=O)CC | 67.1 ± 0.4 | -20.1 ± 0.4 |
| C=C(OC)/C(C)=C\CC | 76.4 ± 0.4 | -1.7 ± 0.4 |

# C=C1NCCC(F)O1

| product | barrier (kcal/mol) | reaction energy (kcal/mol) |
|---|---|---|
| CC1=NCCC(F)O1 | 54.9 ± 0.6 | -15.0 ± 0.6 |
| CC(=O)NC/C=C/F | 65.7 ± 0.6 | -7.6 ± 0.6 |
| C#CNCCC(O)F | 68.8 ± 0.6 | 30.9 ± 0.6 |
| C=CC(F)OC(C)=N | 69.8 ± 0.6 | 2.8 ± 0.6 |
| C=C=NCCC(O)F | 72.3 ± 0.6 | 13.6 ± 0.6 |
| CC(=O)NC/C=C\F | 72.3 ± 0.6 | -8.3 ± 0.6 |
| C=C(O)NC/C=C/F | 81.9 ± 0.6 | 19.4 ± 0.6 |
| C=NC(=C)OC(C)F | 113.2 ± 0.6 | 14.0 ± 0.6 |

# C=C1P[C@](C)(F)[C@@H]1OP

| product | barrier (kcal/mol) | reaction energy (kcal/mol) |
|---|---|---|
| C[C@@]1(F)[C@H](OP)[C@H]2CP21 | 48.5 ± 2.1 | -4.0 ± 0.6 |
| C=C1P=C(C)C1OP.F | 53.2 ± 0.6 | 8.6 ± 0.6 |

# CONCC(C=O)OC

| product | barrier (kcal/mol) | reaction energy (kcal/mol) |
|---|---|---|
| COC(=O)C(CN)OC | 55.5 ± 2.1 | -57.5 ± 0.6 |
| C=O.CONC/C=C/O | 58.1 ± 0.6 | 18.1 ± 0.6 |
| CO.COC(C=N)C=O | 61.7 ± 0.7 | -18.3 ± 0.6 |
| COC(C=O)CNCO | 85.2 ± 2.1 | -39.3 ± 0.6 |
| C=NOC.COCC=O | 89.7 ± 0.6 | 14.2 ± 0.6 |

# C/N=C(\C#N)[C@]1(C)C[C@@H]1O

| product | barrier (kcal/mol) | reaction energy (kcal/mol) |
|---|---|---|
| CN/C(C#N)=C(/C)CC=O | 11.9 ± 0.7 | -13.9 ± 0.7 |
| C=C(CCO)/C(C#N)=N/C | 59.1 ± 0.7 | -6.0 ± 0.7 |
| C/N=C(\C#N)C(C)(C)C=O | 75.4 ± 0.8 | -14.2 ± 0.7 |

# CO[C@H]1[C@H](O)CP1CN

| product | barrier (kcal/mol) | reaction energy (kcal/mol) |
|---|---|---|
| C=N.CO[C@@H]1PC[C@H]1O | 66.1 ± 0.7 | 25.4 ± 0.6 |
| CO.NCP1C=C(O)C1 | 74.5 ± 0.6 | 11.0 ± 0.6 |
| COC1C=CP1CN.O | 76.4 ± 0.6 | 17.4 ± 0.6 |
| COC1=CCP1CN.O | 76.5 ± 0.6 | 9.4 ± 0.6 |
| COC(C=O)P(C)CN | 79.5 ± 0.6 | -5.2 ± 0.6 |
| COCP(CN)CC=O | 79.9 ± 0.6 | -5.1 ± 0.6 |